Easiest reactions found, calculated (gas phase, electronic energies; reactants and products apart; closed-shell steps only; machine-learned potential)

C/N=C(\Br)OCN
* C=N.CNC(=O)Br, activation energy 89 ± 2 kJ/mol; reaction energy 12 ± 2 kJ/mol
* CN(CN)C(=O)Br, activation energy 140 ± 2 kJ/mol; reaction energy -67 ± 2 kJ/mol  ([1,3] shift of a group)


C=C1CC=C1C(Cl)=C=O
* C=C=C(C=C)C(Cl)=C=O, activation energy 173 ± 3 kJ/mol; reaction energy 33 ± 3 kJ/mol  (ring opening)
* C=C1C=C/C1=C(/Cl)C=O, activation energy 337 ± 3 kJ/mol; reaction energy -25 ± 3 kJ/mol  ([1,5] hydrogen shift)
* CC1=CC=C1C(Cl)=C=O, activation energy 362 ± 3 kJ/mol; reaction energy 130 ± 3 kJ/mol  ([1,3] hydrogen shift)


BrC1C=CC1.CCC1NC1=O
* CC[C@@H]1N=C1O[C@H]1C[C@@H](Br)C1, activation energy 156 ± 3 kJ/mol; reaction energy -60 ± 3 kJ/mol  (addition)


C=C1CPC1=C.O=C1N=CC1S
* O=C1[C@@H](S)[C@@H]2CC3=C(CP3)CN12, activation energy 53 ± 4 kJ/mol; reaction energy -231 ± 4 kJ/mol  ([4+2] cycloaddition)
* O=C1[C@@H](S)[C@@H]2CC3=C(CN12)PC3, activation energy 64 ± 4 kJ/mol; reaction energy -231 ± 4 kJ/mol  ([4+2] cycloaddition)
* C=C1CP=C1C[C@@]1(O)N=C[C@@H]1S, activation energy 108 ± 4 kJ/mol; reaction energy -90 ± 4 kJ/mol  (addition)
* CC1=C(CSC2C=NC2=O)PC1, activation energy 113 ± 4 kJ/mol; reaction energy -115 ± 4 kJ/mol  (addition)


C=C=N[C@@H](O)[C@@H](C)CC
* CC#N.CCC(C)C=O, activation energy 98 ± 3 kJ/mol; reaction energy -61 ± 3 kJ/mol
* C/C=C\C.C=C/N=C/O, activation energy 215 ± 3 kJ/mol; reaction energy 36 ± 3 kJ/mol
* C#C/N=C/C(C)CC.O, activation energy 274 ± 3 kJ/mol; reaction energy 105 ± 3 kJ/mol  (loss of water)
* CC[C@@H]1C[C@@H]2CN2[C@H]1O, activation energy 301 ± 3 kJ/mol; reaction energy -23 ± 3 kJ/mol
* C=C=N/C=C(\C)CC.O, activation energy 319 ± 3 kJ/mol; reaction energy 50 ± 3 kJ/mol  (loss of water)
* C#CN[C@@H](O)[C@@H](C)CC, activation energy 375 ± 3 kJ/mol; reaction energy 63 ± 3 kJ/mol


CN[SiH](C)/C=N/N
* CN[SiH](C)C#N.N, activation energy 252 ± 9 kJ/mol; reaction energy -125 ± 2 kJ/mol  (loss of ammonia)
* CN/[Si](C)=C/NN, activation energy 266 ± 2 kJ/mol; reaction energy 131 ± 2 kJ/mol  ([1,3] hydrogen shift)
* CN[SiH](C)CN=N, activation energy 287 ± 2 kJ/mol; reaction energy 15 ± 2 kJ/mol  ([1,3] hydrogen shift)


N=CN1NC=C(F)C(Cl)=C1O
* N=C/N=C(O)/C(Cl)=C(/F)C=N, activation energy 96 ± 3 kJ/mol; reaction energy -96 ± 3 kJ/mol  (ring opening)
* N=C/N=C(O)\C(Cl)=C(\F)C=N, activation energy 134 ± 3 kJ/mol; reaction energy -61 ± 3 kJ/mol  (ring opening)
* Cl.N=Cn1ncc(F)cc1=O, activation energy 180 ± 3 kJ/mol; reaction energy -113 ± 3 kJ/mol  (loss of hydrogen chloride)
* N=C[NH+]1NC=C(F)C(Cl)=C1[O-], activation energy 194 ± 3 kJ/mol; reaction energy 105 ± 3 kJ/mol  ([1,3] hydrogen shift)


C=COC1CCOCS1
* C1=CSCOC1.CC=O, activation energy 214 ± 3 kJ/mol; reaction energy 31 ± 3 kJ/mol  (loss of acetaldehyde)
* O=CCCOCCC=S, activation energy 272 ± 3 kJ/mol; reaction energy 14 ± 3 kJ/mol
* C=CO/C=C/COCS, activation energy 281 ± 3 kJ/mol; reaction energy 89 ± 3 kJ/mol
* C=COCCCOC=S, activation energy 311 ± 9 kJ/mol; reaction energy 19 ± 3 kJ/mol
* C=COC([S-])CC[O+]=C, activation energy 318 ± 9 kJ/mol; reaction energy 303 ± 9 kJ/mol  (ring opening)
* C=COC(C=C)SCO, activation energy 347 ± 3 kJ/mol; reaction energy 58 ± 3 kJ/mol
* C1C[C@@H]2OCS[C@H](C1)O2, activation energy 376 ± 3 kJ/mol; reaction energy -87 ± 3 kJ/mol